Lowest calculated barriers found (gas phase, no zero-point energy; reactants and products apart; closed-shell steps only)

{"reactant": "CCO.N#CCCBr", "reactions_kj_mol": [{"product": "CCOC(=N)CCBr", "reaction_energy": -57, "barrier": 215, "error": 2, "type": "addition"}, {"product": "CC/N=C(\\O)CCBr", "reaction_energy": -61, "barrier": 333, "error": 2}]}

---

{"reactant": "CC(C)(C)CBr.NO", "reactions_kj_mol": [{"product": "Br.CC(C)(C)CON", "reaction_energy": 23, "barrier": 226, "error": 3}]}

---

{"reactant": "C=C(C(O)F)C(C)(C)CC", "reactions_kj_mol": [{"product": "C=C(C=O)C(C)(C)CC.F", "reaction_energy": 19, "barrier": 165, "error": 3, "type": "loss of hydrogen fluoride"}, {"product": "CC1(C)CC[C@@]1(C)[C@H](O)F", "reaction_energy": -10, "barrier": 289, "error": 9}, {"product": "C=C.C=C(C(C)C)C(O)F", "reaction_energy": 102, "barrier": 416, "error": 3, "type": "loss of ethylene"}]}

---

{"reactant": "BO.BrCc1cccs1", "reactions_kj_mol": [{"product": "OB[C@@H]1C=CS[C@H]1CBr", "reaction_energy": -55, "barrier": 122, "error": 3, "type": "addition"}, {"product": "OB[C@@H]1C=C[C@@H](CBr)S1", "reaction_energy": -61, "barrier": 171, "error": 3, "type": "addition"}, {"product": "OBC1(CBr)C=CCS1", "reaction_energy": -63, "barrier": 175, "error": 3, "type": "addition"}, {"product": "BOC1C=C(CBr)SC1", "reaction_energy": 24, "barrier": 228, "error": 3, "type": "addition"}, {"product": "BO[C@@H]1C=CS[C@H]1CBr", "reaction_energy": 22, "barrier": 234, "error": 3, "type": "addition"}]}

---

{"reactant": "C=CC1=CN=C(C)C1(N)C#N", "reactions_kj_mol": [{"product": "C=CC1=C(N)C(C)(C#N)N=C1", "reaction_energy": -37, "barrier": 150, "error": 3, "type": "[1,5] shift of a group"}, {"product": "C=CC1(C#N)C=NC(C)=C1N", "reaction_energy": 0, "barrier": 179, "error": 3, "type": "[1,5] shift of a group"}, {"product": "C/C=C1/C=N[C@@]2(C)N[C@@]12C#N", "reaction_energy": 30, "barrier": 219, "error": 3}, {"product": "C=CC1=CN=C(C)C1=N.[C-]#[NH+]", "reaction_energy": 147, "barrier": 237, "error": 3}, {"product": "C[C@@]12CC=C(C=N1)[C@]2(N)C#N", "reaction_energy": 318, "barrier": 369, "error": 9, "type": "ring closure (ring of 5)"}]}

---

{"reactant": "CC[C@@H]1C[C@@H](OC)[C@H]1C(=O)O", "reactions_kj_mol": [{"product": "C=COC.CC/C=C/C(=O)O", "reaction_energy": 72, "barrier": 274, "error": 2, "type": "retro-[2+2] cycloaddition"}, {"product": "C/C=C/CC(C=C(O)O)OC", "reaction_energy": 92, "barrier": 285, "error": 2}, {"product": "CC[C@H]1C[C@H](OC)C1.O=C=O", "reaction_energy": -15, "barrier": 320, "error": 2, "type": "loss of carbon dioxide"}, {"product": "CC[C@@H]1C[C@@H](OC)C1=C(O)O", "reaction_energy": 99, "barrier": 323, "error": 2, "type": "[1,3] hydrogen shift"}, {"product": "CC[C@@H]1C[C@@H](OC)C1=C=O.O", "reaction_energy": 160, "barrier": 336, "error": 2, "type": "loss of water"}]}

---

{"reactant": "C=C(CO)P/C(C)=C\\P", "reactions_kj_mol": [{"product": "C=C(CO)P1[C@@H](C)[C@@H]1P", "reaction_energy": -13, "barrier": 205, "error": 9}, {"product": "C#CCO.CC(=P)CP", "reaction_energy": 168, "barrier": 267, "error": 3}, {"product": "C[C@@]12P[C@]1(CO)C[C@@H]2P", "reaction_energy": 9, "barrier": 276, "error": 9}]}

---

{"reactant": "C=NC/C=C/N.ON1SN2CC12", "reactions_kj_mol": [{"product": "C=NCCC=N.O=NC1CN1S", "reaction_energy": -30, "barrier": 124, "error": 4}, {"product": "C=NC[C@@H](CN)ON1SN2C[C@H]21", "reaction_energy": -64, "barrier": 231, "error": 4, "type": "addition"}]}

---

{"reactant": "C#C[C@@H](C)/C=C/[C@H](N)Cl", "reactions_kj_mol": [{"product": "C#CC(C)/C=C/C=N.Cl", "reaction_energy": 60, "barrier": 103, "error": 3, "type": "loss of hydrogen chloride"}, {"product": "C=C1[C@@H](C)[C@@H]1/C=C(\\N)Cl", "reaction_energy": 11, "barrier": 226, "error": 3}, {"product": "C#CC(C)C=C=CN.Cl", "reaction_energy": 136, "barrier": 319, "error": 3, "type": "loss of hydrogen chloride"}]}

---

{"reactant": "COC1=C(C(C)N=N)N1", "reactions_kj_mol": [{"product": "C/C=C1\\NC1OC.N#N", "reaction_energy": -337, "barrier": 47, "error": 3, "type": "loss of nitrogen"}, {"product": "C.COC1=NC/1=C\\N=N", "reaction_energy": -52, "barrier": 293, "error": 3, "type": "loss of methane"}]}

---

{"reactant": "C=C=C=CNOCCC", "reactions_kj_mol": [{"product": "C=C=CC=N.CCC=O", "reaction_energy": -173, "barrier": 126, "error": 3}, {"product": "CC#C/C=N/OCCC", "reaction_energy": -93, "barrier": 195, "error": 3, "type": "[1,5] hydrogen shift"}, {"product": "C=C=C/C=N/OCCC", "reaction_energy": -94, "barrier": 196, "error": 3, "type": "[1,3] hydrogen shift"}]}

---

{"reactant": "C/C(=C\\N)N=O.C=CNC(F)F", "reactions_kj_mol": [{"product": "C[C@@H](NC(F)F)[C@](C)(C=N)N=O", "reaction_energy": -45, "barrier": 109, "error": 4, "type": "addition"}]}